Calculated reactions, lowest barriers found (electronic energies, gas phase; reactants and products apart; closed-shell steps only; machine-learned potential)

reaction, barrier, reaction energy (kcal/mol)
CN(C)/C=C\N.FB(F)F >> CN(C)[C@H](B(F)F)[C@@H](N)F  22 ± 1  20 ± 1
COC(=S)NC(C)C >> CO/C(S)=N\C(C)C  42 ± 1  19 ± 1
COC(=S)NC(C)C >> CSC(=O)NC(C)C  52 ± 1  -13 ± 1
COC(=S)NC(C)C >> CC(C)N=C=S.CO  53 ± 1  20 ± 1
COC(=S)NC(C)C >> C=CC.COC(=N)S  61 ± 1  35 ± 1
COC(=S)NC(C)C >> COC(=N)SC(C)C  74 ± 1  10 ± 1
COC(=S)NC(C)C >> C.C/C=N\C(=S)OC  100 ± 1  27 ± 1
C#N.CN(C)/C=C/O >> CN(C)C(C=N)C=O  21 ± 1  -15 ± 1
C#N.CN(C)/C=C/O >> C=NC(C=O)N(C)C  33 ± 1  -10 ± 1
C#N.CN(C)/C=C/O >> CN(C)[C@H]1N=C[C@@H]1O  47 ± 1  0 ± 1
C#N.CN(C)/C=C/O >> CN(C)/C=C/OC=N  53 ± 1  -12 ± 1
CCO.CN(C)/C=C/P(C)C >> CCOC(CN(C)C)P(C)C  64 ± 1  -5 ± 1
O=C=COc1ccccc1 >> O=C1[C@@H]2C=C[C@]3(C=C2)O[C@H]13  77 ± 1  61 ± 1
O=C=COc1ccccc1 >> O=CC=O.c1ccccc#1  85 ± 1  65 ± 1
C/C=C/[C@](N)(F)[C@@H]1CO1 >> C/C=C/C(=N)C1CO1.F  44 ± 1  15 ± 1
C/C=C/[C@](N)(F)[C@@H]1CO1 >> CC=C=C(N)C1CO1.F  53 ± 1  30 ± 1
C/C=C/[C@](N)(F)[C@@H]1CO1 >> CC(/C=C(/N)F)CC=O  63 ± 1  -17 ± 1
C/C=C/[C@](N)(F)[C@@H]1CO1 >> C/C=C/C(N)(F)C(C)=O  68 ± 2  -24 ± 1
C/C=C/[C@](N)(F)[C@@H]1CO1 >> C/C=C/C([NH3+])(F)[C-]1CO1  80 ± 1  74 ± 1
CN(C)/C=C/C(=O)O.P >> CN(C)C(P)CC(=O)O  40 ± 1  -10 ± 1
CN(C)/C=C/C(=O)O.P >> CN(C)C/C=C(/O)OP  55 ± 1  11 ± 1
CN(C)/C=C/C(=O)O.P >> CN(C)CC(P)C(=O)O  55 ± 1  -13 ± 1
O=C=CCCO.O=CO >> O=CO/C(O)=C/CCO  13 ± 1  -8 ± 1
O=C=CCCO.O=CO >> O=COC(=O)CCCO  15 ± 1  -25 ± 1
O=C=CCCO.O=CO >> O=C1O[C@H](O)[C@@H]1CCO  32 ± 1  -16 ± 1
O=C=CCCO.O=CO >> OCCC#COC(O)O  47 ± 1  28 ± 1
O=C=CCCO.O=CO >> O=C(/C=C\CO)OCO  52 ± 1  -10 ± 1
O=C=CCCO.O=CO >> O=C(/C=C\CO)C(O)O  53 ± 1  -4 ± 1